Addition: 10 computed examples (gas phase, no zero-point energy; relative to separate molecules; closed-shell steps only; machine-learned potential)

(reaction energy, barrier; kcal/mol)
- C/C(O)=C\CF.S=NN1C=C1 → CC(=O)C(CF)N(S)N1C=C1: -29.4 ± 0.8, 10.0 ± 0.8
- C=C(O)Br.COCC(C)=S → COCC(C)SCC(=O)Br: -38.4 ± 0.7, 15.9 ± 0.7
- CC(=O)C(C)=O.CN(N)[SiH3] → CC(=O)C(C)(O)NN(C)[SiH3]: -15.9 ± 0.7, 27.5 ± 0.7
- CC(=S)OCS.NC1=CCC1F → C[C@](S)(OCS)[C@@H]1C[C@@H](F)C1=N: -8.2 ± 0.8, 30.0 ± 0.8
- N=CPN.O=S1N=COO1 → N/P=C\NC1NS(=O)OO1: -10.8 ± 0.7, 31.9 ± 0.7
- C/C=C(\C)N1C=CO1.CC1=NCC1F → C=C([C@H](C)[C@]1(C)NC[C@@H]1F)N1C=CO1: -16.4 ± 1.0, 36.6 ± 1.0
- CC(F)C1=COO1.CC/C(Br)=N/C → C=N[C@](Br)(CC)[C@@]1([C@H](C)F)COO1: -18.3 ± 0.9, 37.4 ± 0.9
- C=C(C)N1C=C1.C=C(F)PC → C/P=C(/F)CCC(C)N1C=C1: -23.1 ± 0.8, 39.5 ± 2.1
- CC1(O)NN1F.O=CNC(Cl)Cl → C[C@]1(O)N(F)N1[C@H](O)NC(Cl)Cl: -0.1 ± 0.8, 43.2 ± 0.8
- C/C=C(\Cl)NN.C=NOCO → C=NOCO[C@H](C)[C@@H](Cl)NN: -13.5 ± 0.8, 59.7 ± 0.8